Calculated reaction path (gas phase, no zero-point energy; from a machine-learned potential, ±0.03 eV)

C=CC1=C=C(N)C(C)PC1 → CC1PCC2=CCC2=C1N (ring closure (ring of 4))

22
reactant, positions in Å
C 1.0 0.9 -3.1
C 1.2 -0.1 -2.2
C 1.0 0.1 -0.7
C 0.1 1.0 -0.2
C -0.6 0.9 0.9
N -0.7 1.9 1.9
C -1.0 -0.5 1.3
C -1.9 -1.2 0.3
P 0.6 -1.4 1.7
C 1.6 -0.9 0.2
H 1.2 0.7 -4.1
H 0.5 1.8 -2.8
H 1.7 -1.0 -2.5
H -0.5 2.8 1.6
H -1.6 1.9 2.4
H -1.6 -0.4 2.3
H -1.4 -1.3 -0.6
H -2.1 -2.2 0.7
H -2.8 -0.7 0.2
H 1.0 -0.5 2.6
H 2.5 -0.4 0.7
H 1.9 -1.8 -0.3

22
transition state, 1.17 eV above the reactant
C 0.9 1.3 -2.4
C 1.4 0.0 -2.0
C 1.2 -0.1 -0.7
C 0.3 0.9 -0.3
C -0.6 0.9 0.7
N -1.3 2.0 1.2
C -0.9 -0.5 1.3
C -1.8 -1.4 0.4
P 0.7 -1.4 1.8
C 1.7 -1.2 0.3
H 0.4 1.6 -3.3
H 1.4 2.2 -1.8
H 1.7 -0.7 -2.8
H -1.2 2.8 0.6
H -2.3 1.8 1.4
H -1.4 -0.3 2.3
H -1.2 -1.6 -0.5
H -2.0 -2.3 0.9
H -2.7 -0.9 0.2
H 1.2 -0.3 2.5
H 2.7 -1.0 0.6
H 1.7 -2.1 -0.3

22
product, -0.80 eV relative to the reactant
C 1.0 1.6 -1.6
C 2.0 0.5 -1.7
C 1.4 -0.2 -0.7
C 0.4 0.7 -0.5
C -0.7 0.7 0.3
N -1.6 1.8 0.5
C -0.8 -0.4 1.3
C -1.9 -1.4 0.7
P 0.7 -1.4 1.7
C 1.5 -1.5 0.0
H 0.4 1.8 -2.5
H 1.4 2.6 -1.3
H 2.9 0.4 -2.3
H -1.6 2.4 -0.2
H -2.5 1.5 0.8
H -1.2 -0.1 2.2
H -1.6 -1.9 -0.2
H -2.1 -2.2 1.5
H -2.8 -0.9 0.5
H 1.5 -0.3 2.1
H 2.6 -1.8 0.1
H 1.0 -2.3 -0.5

Changing bonds at start, saddle and product (Å; atoms numbered as listed): C1–C4 3.00, 2.21, 1.53


CN=C=C(C)NC(C)(C)[SiH3] → C/N=C\C(C)=N.C=C(C)[SiH3]

26
reactant, positions in Å
C -0.8 0.1 -3.9
N 0.2 -0.1 -2.9
C -0.1 -0.6 -1.8
C -0.4 -1.0 -0.5
C -0.4 -2.5 -0.2
N -0.7 -0.1 0.5
C 0.4 0.6 1.2
C 1.1 1.6 0.4
C 1.3 -0.5 1.8
Si -0.5 1.5 2.7
H -0.8 1.2 -4.1
H -1.8 -0.2 -3.5
H -0.5 -0.4 -4.8
H 0.3 -2.7 0.6
H -0.1 -3.1 -1.1
H -1.4 -2.8 0.1
H -1.4 0.6 0.1
H 1.9 2.1 0.9
H 0.5 2.3 -0.1
H 1.6 1.0 -0.5
H 2.1 0.0 2.4
H 1.8 -1.0 1.0
H 0.8 -1.2 2.4
H 0.4 2.4 3.4
H -1.1 0.5 3.6
H -1.6 2.3 2.1

26
transition state, 2.10 eV above the reactant
C -1.5 0.2 -3.4
N -0.2 0.5 -2.7
C 0.0 -0.1 -1.6
C -0.4 -1.0 -0.6
C 0.4 -2.3 -0.5
N -1.0 -0.6 0.5
C 0.6 0.6 1.4
C 1.5 1.0 0.4
C 1.1 -0.5 2.4
Si -0.6 1.8 2.1
H -2.1 1.1 -3.3
H -2.0 -0.6 -3.0
H -1.2 0.1 -4.4
H 1.4 -2.2 -0.2
H 0.4 -2.8 -1.5
H -0.1 -3.0 0.2
H -1.5 0.3 0.2
H 2.5 0.6 0.3
H 1.4 2.0 0.0
H 1.0 0.4 -0.7
H 1.7 -0.0 3.2
H 1.7 -1.2 1.9
H 0.3 -1.0 2.8
H 0.1 2.8 3.0
H -1.7 1.2 2.7
H -1.1 2.6 0.9

26
product, -0.06 eV relative to the reactant
C -2.6 -0.0 -2.4
N -1.2 0.5 -2.4
C -0.3 -0.0 -1.7
C -0.5 -1.1 -0.7
C 0.6 -2.2 -0.7
N -1.4 -1.2 0.2
C 1.4 0.9 1.4
C 2.4 0.9 0.6
C 1.3 -0.3 2.4
Si 0.1 2.2 1.4
H -3.2 0.7 -1.9
H -2.7 -1.0 -2.0
H -2.9 -0.0 -3.4
H 1.6 -1.7 -0.6
H 0.6 -2.7 -1.7
H 0.4 -2.9 0.1
H -2.0 -0.4 0.1
H 3.2 0.2 0.6
H 2.5 1.8 -0.1
H 0.7 0.4 -1.8
H 1.2 0.1 3.4
H 2.1 -1.0 2.3
H 0.3 -0.8 2.2
H 0.0 2.8 2.8
H -1.2 1.7 1.1
H 0.5 3.2 0.4

Changing bonds at start, saddle and product (Å; atoms numbered as listed): N6–C7 1.48, 2.18, 3.67; C8–H20 1.09, 1.31, 3.00; C3–H20 2.66, 1.45, 1.09